Easiest reactions found, calculated (gas phase, electronic energies; relative to separate molecules; ±0.7 kcal/mol)

C=[N+](C)[O-].CC(=O)N=[N+]=[N-]
  CN1COC(C)(N=[N+]=[N-])O1   energy change -9.2 kcal/mol, barrier 14.1 kcal/mol
  C=C(N=[N+]=[N-])OCN(C)O   energy change +7.7 kcal/mol, barrier 30.2 kcal/mol